Isomers by computed energy, kcal/mol (gas phase, no zero-point energy; best shapes found; from a machine-learned potential, ±0.7 kcal/mol)

CCC1CC(=N)NC1=O  0.0
CCC1CC(=N)N=C1O  14.0
CCC1=C(O)N=C(N)C1  20.8
CCC(C)/C(O)=N\C#N  22.5
CCC1=C(O)NC(=N)C1  26.6
CC[C@]12CC(=N)N1[C@@H]2O  66.8

CCCC(=O)C(=S)NCC  0.0
CC/C=C(\O)C(=S)NCC  8.0
CCCC(=O)/C(S)=N/CC  11.2
CCN[C@]1(S)C(=O)[C@H]1CC  47.1

C[C@H]1C[C@H]2[C@H](NC[C@@H]2C)N1  0.0
C[C@H]1CN=C[C@@H]1C[C@H](C)N  8.4
C[C@@H]1CC[C@H](C)/N=C\NC1  8.9
C[C@H]1C[C@H]([C@@H](C)CN)C=N1  9.0
C/C=N/[C@H]1NC[C@H](C)[C@H]1C  11.1
C=CC[C@@H]1[C@@H](C)CN[C@@H]1N  18.1
C[C@@H]1CC[C@H](C)/N=C/NC1  24.0
C[C@H]1C[C-]2[C@@H](C)C[NH2+][C@@H]2N1  80.6

C/C=C(\CC)C(=N)N  0.0
C=CC(CC)C(=N)N  4.0
CC[C@H]1C(=N)N[C@H]1C  9.0
CCC(=C=N)C(C)N  21.4
CCC1=C(N)NC1C  22.0
CCC1=C([NH-])[NH2+]C1C  51.2

C=CCC1=NCNC1=O  0.0
C1COC2=NCN=C2C1  1.9
C=CCc1[nH]c[nH+]c1[O-]  13.5
C=CC/C=N/CN=C=O  18.4
C=CCC(=N)C(=O)N=C  28.5
C=CCC1=C([O-])[NH2+]C=N1  43.5

CN(COC(F)(F)F)C(=O)CC(F)F  0.0
CN(COC(F)(F)F)C(F)CC(=O)F  3.4
CN(COC(F)(F)F)/C(O)=C/C(F)F  19.9